Calculated reactions, lowest barriers found (gas phase, no zero-point energy; products apart)

**CSC1(N=O)CC=C1Cl**

| product | barrier (kcal/mol) | reaction energy (kcal/mol) |
|---|---|---|
| C=C/C(Cl)=C(\N=O)SC | 21.4 ± 0.6 | -5.2 ± 0.6 |
| CSC1=C(Cl)C(N=O)C1 | 26.0 ± 0.6 | -3.9 ± 0.6 |
| C=S.O/N=C1\CC=C1Cl | 34.8 ± 0.6 | 12.0 ± 0.6 |
| C=S.O=NC1=C(Cl)CC1 | 46.3 ± 0.6 | 24.9 ± 0.6 |
| CS[C@]12C=C[C@@]1(Cl)N2O | 52.7 ± 2.1 | 24.1 ± 0.6 |